Loss of formaldehyde, calculated reaction energy (gas phase, no zero-point energy; products apart; closed-shell steps only)

(reaction energy; kcal/mol)
CC(F)C(=O)CCO → C=O.CC(=O)C(C)F: 20.0 ± 0.6
CN(C=O)C(=N)C=N → C=NC(=N)C=N.C=O: 42.2 ± 0.6
CCC(C)(OC)C(C)C → C=O.CCC(C)C(C)C: 11.5 ± 0.4
CC[C@H](C)C(=O)[C@@](C)(F)OC → C=O.CCC(C)/C(O)=C(/C)F: 30.1 ± 0.8
CSC(C)(Br)CO → C=O.CSC(C)Br: 21.6 ± 0.5
CC/C(C)=C(\[SiH3])CCO → C=O.CC/C(C)=C(/C)[SiH3]: 18.8 ± 0.6